Computed reactions and their energies (electronic energies, gas phase; relative to the pair in contact; products in contact; ±0.9 kcal/mol)

Reactions of COS(=O)(=O)OCCCO.O=[N+]=O

| product | reaction energy (kcal/mol) |
|---|---|
| COS(=O)(=O)OCCC=[OH+].O=[NH+][O-] | -40.6 |